Easiest reactions found, calculated (gas phase, no zero-point energy; reactants and products apart)

{"reactant": "OC(F)(CS)C(F)(Cl)Cl", "reactions_kcal_mol": [{"product": "F.O=C(CS)C(F)(Cl)Cl", "barrier": 44.2, "reaction_energy": 13.5, "error": 0.6, "type": "loss of hydrogen fluoride"}, {"product": "F.O/C(=C/S)C(F)(Cl)Cl", "barrier": 64.4, "reaction_energy": 25.0, "error": 0.6, "type": "loss of hydrogen fluoride"}, {"product": "O[C@@](F)(Cl)[C@@](F)(Cl)CS", "barrier": 89.8, "reaction_energy": 0.8, "error": 0.7}]}

{"reactant": "N#CC(O)CF.S=C1SNC1Cl", "reactions_kcal_mol": [{"product": "N=C(S[C-]1[S+]2NC12Cl)C(O)CF", "barrier": 29.5, "reaction_energy": -8.1, "error": 0.8}, {"product": "N#C[C@@H](CF)OC(=S)[C@@H](Cl)[NH2+][S-]", "barrier": 31.5, "reaction_energy": -3.5, "error": 0.9}, {"product": "OC(=C=N[C@@]1(S)SN[C@@H]1Cl)CF", "barrier": 42.6, "reaction_energy": 18.1, "error": 0.9, "type": "addition"}, {"product": "N#C[C@@H](CF)OSN[C@H](Cl)C=S", "barrier": 57.2, "reaction_energy": -2.4, "error": 2.2}]}